Retro-[2+2] cycloaddition, calculated (electronic energies, gas phase; products apart; closed-shell steps only)

reaction energy, barrier in kcal/mol
C=NC1(C(C)C)CON1 → C=NC(=N)C(C)C.C=O: -29.6 ± 0.6, 42.3 ± 2.1
O=C(OCl)C1=NCC1 → C=C.N#CC(=O)OCl: 9.8 ± 0.6, 53.8 ± 2.1
CC1(C)CO/C1=N\CF → C=C(C)C.O=C=NCF: -2.2 ± 0.6, 53.8 ± 0.6
C[C@H]1C(=O)O[C@@H]1CCl → CC=C=O.O=CCCl: 35.0 ± 0.6, 57.5 ± 0.6
O=C(F)C1(Br)CCO1 → C=C.O=C(F)C(=O)Br: 9.4 ± 0.6, 60.2 ± 0.7
C[C@]12CC[C@@]1(C(F)(F)Cl)CO2 → C=O.CC1=C(C(F)(F)Cl)CC1: 17.5 ± 0.8, 63.9 ± 0.8